Calculated reaction energies (gas phase, electronic energies; reactants and products apart; closed-shell steps only; from a machine-learned potential)

product, reaction energy (kcal/mol)

C=C(C=O)C1=CNC1C
C=C(C=O)/C(C=N)=C\C	-12.9 ± 0.6  (ring opening)
C=C(C=O)/C(C=N)=C/C	-12.2 ± 0.7  (ring opening)
C/C(C=O)=C1/C=NC1C	-5.3 ± 0.6  ([1,5] hydrogen shift)
C/C(C=O)=C1\C=NC1C	-5.2 ± 0.6  ([1,5] hydrogen shift)
C.C=C(C=O)C1=CN=C1	49.9 ± 0.6  (loss of methane)

C=CC/N=N/N.FC1=CCN1
C[C@@H](C/N=N/N)[C@H]1CN=C1F	-41.7 ± 0.8  (addition)
N/N=N/CCCC1CN=C1F	-40.4 ± 0.8  (addition)
C=CCNN(N)C1(F)C=CN1	0.1 ± 0.8  (addition)

CC1=NC(N)=CC1(F)P
CC1(P)N=C(N)C=C1F	-6.8 ± 0.6  ([1,5] shift of a group)
CC1(F)N=C(N)C=C1P	-11.4 ± 0.6  ([1,5] shift of a group)
CC1=C(F)C(P)C(N)=N1	-4.7 ± 0.6  ([1,5] shift of a group)
C[C@@H]1N=C(N)[C@H]2P[C@@]12F	-3.6 ± 0.6

FC/C=C/OCF
C=C=COCF.F	28.4 ± 0.5  (loss of hydrogen fluoride)
O=CC(CF)CF	-11.4 ± 0.5  ([1,3] shift of a group)
C=CCF.O=CF	-1.1 ± 0.5

C=C=C1OC(=S)C(=N)C1C
C=C=C([O-])C(C)C(=N)C#[S+]	66.0 ± 2.1  (ring opening)
C=C/C(=C\C)OC(=S)C#N	-4.7 ± 0.7
C=C=C(CC)OC(=S)C#N	12.1 ± 0.7
C=C=C(OC=S)C(C)C#N	8.6 ± 0.7

COC(C)C(=O)C(C)=S
CO/C(C)=C(\[O-])C(C)=[SH+]	32.5 ± 2.1  ([1,4] hydrogen shift)
C/C=C(/O)C(C)=S.C=O	14.9 ± 0.6  (loss of formaldehyde)
C=CC(=O)C(C)=S.CO	16.4 ± 0.6  (loss of methanol)
CO/C(C)=C(/O)C(C)=S	-0.4 ± 0.6  ([1,3] hydrogen shift)
C.CC(=O)C(=O)C(C)=S	-1.3 ± 0.6  (loss of methane)

CC12OCCP(OO1)N2N
CC(=O)OCC/[P+]([O-])=N/N	-62.1 ± 0.7
C=C1OCCP(OO)N1N	17.0 ± 0.7
CC1(OO)OCC=PN1N	29.6 ± 0.7
CC12OCCN1P(N)OO2	-36.3 ± 0.7
C=CP1OOC(C)(O)N1N	13.4 ± 0.7

NC1ON=C(C=O)C2=C1CC2
N/C=C1/CC/C1=C(\C=O)N=O	5.1 ± 0.8  (ring opening)
C=C1C(=C)C(N)ON=C1C=O	-12.3 ± 0.8  (ring opening)
NC1=C2CCC2=C(C=O)NO1	4.8 ± 0.8  ([1,5] hydrogen shift)
N[C@@H]1ON=C(C=O)[C@]23C[C@H]2[C@H]13	15.7 ± 0.8
O=CC1=NO[C@@H]2N[C@@]23CC[C@@H]13	9.4 ± 0.8